Calculated reactions, lowest barriers found (electronic energies, gas phase; reactants and products apart; closed-shell steps only; from a machine-learned potential, ±0.03 eV)

# C=CN(C)C.COCCC(=O)SC
  COC/C=C(\OC(C)N(C)C)SC   ΔE 0.15 eV; activation energy 1.38 eV
  COCC=C=O.CSC(C)N(C)C   ΔE 0.70 eV; activation energy 1.62 eV
  COCCC(=O)C(CSC)N(C)C   ΔE -0.35 eV; activation energy 2.52 eV

---

# C=CN(C)C.CSC(=O)COC(C)=O
  CS/C(=C/OC(C)=O)OC(C)N(C)C   ΔE 0.22 eV; activation energy 1.33 eV

---

# CC(=O)O.CSC(=O)CC#N
  CSC(O)(CC#N)OC(C)=O   ΔE 0.01 eV; activation energy 0.63 eV
  CC(=O)O.CS/C(O)=C/C#N   ΔE 0.52 eV; activation energy 0.71 eV
  CS/C(=C/C#N)OC(C)(O)O   ΔE 0.68 eV; activation energy 1.50 eV
  C=C(O)OC(O)(CC#N)SC   ΔE 1.30 eV; activation energy 1.87 eV
  C=C(O)OC(=N)CC(=O)SC   ΔE 0.92 eV; activation energy 1.97 eV
  CSC(=O)CC(=N)OC(C)=O   ΔE -0.13 eV; activation energy 2.47 eV

---

# CC(=O)O.COCC(=O)SC
  COCC(O)(OC(C)=O)SC   ΔE 0.14 eV; activation energy 0.73 eV
  CO/C=C(\OC(C)(O)O)SC   ΔE 0.82 eV; activation energy 1.83 eV

---

# CC(=O)O.CSC(=O)CC(C)C
  CC(C)C.CSC(=O)OC(C)=O   ΔE 0.37 eV; activation energy 3.63 eV

---

# CC(=O)O.CSC(=O)CC1CCC1
  CSC(O)(CC1CCC1)OC(C)=O   ΔE 0.13 eV; activation energy 1.59 eV

---

# CC(=O)O.CSC(=O)CC(=O)O
  CSC(O)(CC(=O)O)OC(C)=O   ΔE 0.10 eV; activation energy 0.75 eV
  COC(=O)CC(=O)SC.O[C]O   ΔE 2.60 eV; activation energy 5.00 eV

---

# CSC(=O)CCN.N
  CS.NCCC(N)=O   ΔE -0.13 eV; activation energy 1.62 eV
  CSC(N)(O)CCN   ΔE 0.15 eV; activation energy 1.75 eV